Loss of ethylene, calculated reaction energy (gas phase, electronic energies; products apart; closed-shell steps only; machine-learned potential, ±0.6 kcal/mol)

reaction energy in kcal/mol
C=C1C(=S)SCC1CC | C=C.CC1=CCSC1=S | 19.5
CP(C)C(=O)C1CC1 | C=C.CP(C)C=C=O | 18.9
CCO[C@](C)(F)C[C@H](C)NC | C=C.CN[C@@H](C)C[C@](C)(O)F | 13.1
CCOC(C)(CO)C(C)=N | C=C.CC(=N)C(C)(O)CO | 16.6
CCC(F)(S)C#CON | C=C.NOC=C=C(F)S | 20.5
CCC1N=NCC1=S | C=C.SC1=CN=NC1 | 27.0